Loss of hydrogen bromide: 6 computed examples (electronic energies, gas phase; products apart, ions in contact; closed-shell steps only)

reaction energy, barrier in kJ/mol
- C=C[C@]1(Br)CSC[C@H](S)C1 → Br.C=CC1=CSCC(S)C1: 56 ± 3, 195 ± 3
- C#CCCC(=O)OC(C)CBr → Br.C#CCCC(=O)OC(=C)C: 90 ± 3, 269 ± 3
- N=CCC(N)Br → Br.N=C/C=C/N: 69 ± 2, 121 ± 2
- [OH2+]CBr → Br.C=[OH+]: 21 ± 1, 114 ± 1
- C[C@H](CN)[C@](N)(O)Br → Br.CC(CN)C(N)=O: 8 ± 2, 52 ± 2
- CCO[C@H](Br)[C@H](C)CF → Br.CCO/C=C(\C)CF: 93 ± 3, 164 ± 3